Isomers, calculated energies in kcal/mol (gas phase, no zero-point energy; best shapes found; machine-learned potential)

OC1(Cl)C=CCO1  0.0
C=CC(O)C(=O)Cl  1.4 ± 0.5
OC1C=C(Cl)OC1  8.3 ± 0.5
O=CC1(Cl)CCO1  17.6 ± 0.5
O[C@@H]1[C@@H]2CO[C@]12Cl  43.2 ± 0.5

---

C/C(N)=C(\C)C(C)C(N)=O  0.0
CC(=N)C(C)/C(C)=C(/N)O  16.7 ± 0.7
C=C(C(C)=N)[C@@H](C)[C@H](N)O  24.0 ± 0.7

---

FC(F)(F)C[Cl+][Al-]([F])([Cl])[Cl]  0.0
FC(F)(F)C[F+][Al-]([Cl])([Cl])[Cl]  9.4 ± 0.7
F[CH](C(F)(F)F)[Al-]([Cl])([Cl])[ClH+]  55.2 ± 0.7

---

CNCC(C)C(=O)C=N  0.0
C/N=C/C(C)/C(O)=C\N  5.6 ± 0.6
C=CC(O)(C=N)CNC  10.5 ± 0.6
CN[C@@H]1[C@@H](C)[C@]1(O)C=N  13.2 ± 0.6

---

CC(C=N)(C=S)OC=O  0.0
CC1(C=S)OCOC1=N  0.2 ± 0.7
C=C(C=S)C(=N)OCO  7.8 ± 0.7
CC(C#N)(C=S)OCO  8.3 ± 0.7
C/C(=C\S)OCOC#N  21.6 ± 0.7
C[C@@]12OCOC1=N[C@@H]2S  35.2 ± 0.7

---

C/C=C(\[O-])O  0.0
C=C([O-])CO  7.2 ± 0.2
C/C([O-])=C/O  10.8 ± 0.2
C/C(O)=C/[O-]  12.2 ± 0.2
[CH2-]/C(O)=C/O  47.7 ± 0.2